Computed barriers for different R in [R]c1ccc(CCl)[nH]1 ([1,5] hydrogen shift) (gas phase, electronic energies; lowest routes found; ±0.03 eV)

R = methoxy: COc1ccc(CCl)[nH]1 → COC1=NC(CCl)C=C1

| R | barrier (eV) | reaction energy (eV) |
|---|---|---|
| chloromethyl | 2.16 | 0.62 |
| methoxy | 2.16 | 0.21 |
| H | 2.22 | 0.67 |
| hydroxymethyl | 2.25 | 0.53 |
| cyano | 2.28 | 0.82 |